Easiest reactions found, calculated (electronic energies, gas phase; products apart; machine-learned potential)

CN1CC(F)OC(=O)C1=O

| product | reaction energy (kcal/mol) | barrier (kcal/mol) | kind |
|---|---|---|---|
| CN(CC=O)C(=O)C(=O)F | 9.4 ± 0.7 | 49.3 ± 0.8 |  |
| Cn1ccoc(=O)c1=O.F | 11.7 ± 0.7 | 62.5 ± 0.7 | loss of hydrogen fluoride |
| CN(CC(=O)F)C(=O)C=O | 5.6 ± 0.7 | 68.5 ± 0.8 |  |
| CN(/C=C/F)C(=O)C(=O)O | 12.3 ± 0.7 | 77.1 ± 0.7 |  |
| C[N+]1=CC(F)OC(O)=C1[O-] | 53.2 ± 2.1 | 84.0 ± 2.1 | [1,5] hydrogen shift |
| C=NCC(F)OC(O)=C=O | 63.1 ± 0.7 | 91.2 ± 0.7 |  |
| CN(CC(=O)F)C(O)=C=O | 41.4 ± 0.7 | 103.6 ± 0.7 |  |